Calculated reactions (electronic energies, gas phase; relative to the pair in contact; ±0.9 kcal/mol)

C[Si](C)(Cl)[CH2:1]c1ccco1.N#C[CH2-:2] → C[Si](C)(Cl)[CH-:1]c1ccco1.N#C[CH3:2] (hydrogen transfer between molecules): broken C1-H3; formed H3-C2; barrier 14 kcal/mol

C[Si](C)(Cl)C[c:1]1ccco1.N#C[CH2-:2] → C[Si](C)(Cl)C[C:1]1([CH2:2]C#N)C=C[CH-]O1 (addition): formed C1-C2; barrier 25 kcal/mol

C[Si](C)(Cl)Cc1c[cH:1]co1.N#C[CH2-:2] → C[Si](C)(Cl)Cc1c[c-:1]co1.N#C[CH3:2] (hydrogen transfer between molecules): broken C1-H3; formed H3-C2; barrier 27 kcal/mol

C[Si](C)(Cl)[CH2:1][Br:2].[BH4-:3] → C[Si](C)(Cl)[CH3:1].[BH3:3].[Br-:2] (loss of bromide): broken C1-Br2, B3-H4; formed C1-H4; barrier 10 kcal/mol